Lowest calculated barriers found (gas phase, no zero-point energy; relative to separate molecules; machine-learned potential, ±0.02 eV)

Reactions of C=P.Cc1ccc(CN=C=S)cc1
  CC1=C[C@@H]2CP[C@H]1C=C2CN=C=S   ΔE -0.46 eV, barrier 0.75 eV  ([4+2] cycloaddition)


Reactions of C=P.NCCN=C=S
  NC/C=N/C(=S)CP   ΔE -0.55 eV, barrier 1.30 eV  (addition)
  CPNCCN=C=S   ΔE -1.40 eV, barrier 1.31 eV  (addition)
  NCCN1PCC1=S   ΔE -1.31 eV, barrier 1.40 eV  ([2+2] cycloaddition)
  C=PN(C=S)CCN   ΔE -0.91 eV, barrier 1.67 eV  (addition)
  C=PS/C=N/CCN   ΔE -0.71 eV, barrier 1.89 eV  (addition)
  C=P/C(S)=N\CCN   ΔE -0.17 eV, barrier 2.53 eV  (addition)